Substituent effects on [R]CC(=O)ON=CC=C, calculated (electronic energies, gas phase; products apart; lowest routes found; machine-learned potential, ±3 kJ/mol)

R = oxiranyl: C=C/C=N/OC(=O)CC1CO1 → C=CC#N.O=C(O)CC1CO1

| R | barrier (kJ/mol) | reaction energy (kJ/mol) |
|---|---|---|
| mercapto | 157 | -132 |
| H | 157 | -134 |
| trimethylsilyl | 158 | -132 |
| oxiranyl | 160 | -133 |
| methylthio | 167 | -131 |